Calculated reaction path (gas phase, no zero-point energy; machine-learned potential, ±0.5 kcal/mol)

O=C(O)CCC(O)c1ccncc1 → CCC(O)c1ccncc1.O=C=O (loss of carbon dioxide)

Start (Å)
C 0.4 0.3 0.3
C -0.1 0.6 -1.1
O 0.3 1.6 1.0
C -0.5 -0.7 0.9
C -1.7 -0.4 1.6
C -2.5 -1.4 2.1
N -2.2 -2.7 2.0
C -1.1 -3.0 1.4
C -0.2 -2.1 0.8
C 0.8 1.6 -1.8
C 2.2 1.0 -2.1
O 2.5 -0.1 -2.0
O 3.1 1.9 -2.6
H 1.4 -0.0 0.3
H -0.1 -0.3 -1.7
H -1.1 1.1 -1.1
H 0.6 1.4 1.9
H -2.0 0.7 1.7
H -3.4 -1.1 2.7
H -0.9 -4.0 1.3
H 0.7 -2.4 0.3
H 1.0 2.5 -1.2
H 0.4 2.0 -2.7
H 2.7 2.8 -2.7

Saddle point (Å), 74.4 kcal/mol above the start
C 0.4 0.3 0.4
C 0.1 0.8 -1.0
O 0.2 1.5 1.3
C -0.7 -0.8 0.8
C -1.8 -0.5 1.4
C -2.7 -1.5 1.7
N -2.6 -2.8 1.3
C -1.4 -3.0 0.7
C -0.4 -2.1 0.4
C 1.1 1.9 -1.4
C 2.9 1.3 -1.5
O 3.2 0.8 -0.5
O 3.2 1.4 -2.7
H 1.4 -0.1 0.5
H 0.2 -0.1 -1.7
H -0.9 1.2 -1.1
H 0.6 1.2 2.1
H -2.0 0.5 1.8
H -3.7 -1.3 2.2
H -1.3 -4.1 0.4
H 0.5 -2.4 -0.1
H 1.2 2.7 -0.6
H 0.7 2.5 -2.3
H 1.9 1.8 -2.4

Product (Å), -9.1 kcal/mol from the start
C 0.2 0.5 0.2
C -0.4 1.1 -1.1
O 0.3 1.5 1.1
C -0.7 -0.7 0.6
C -1.8 -0.4 1.4
C -2.6 -1.5 1.8
N -2.4 -2.8 1.5
C -1.3 -3.0 0.7
C -0.4 -2.0 0.3
C 0.6 2.2 -1.7
C 4.1 0.4 -1.1
O 3.8 -0.1 -0.1
O 4.5 1.0 -2.0
H 1.2 0.1 -0.0
H -0.5 0.3 -1.8
H -1.3 1.5 -0.9
H 0.7 1.2 1.9
H -2.1 0.6 1.7
H -3.5 -1.3 2.4
H -1.1 -4.0 0.5
H 0.5 -2.2 -0.3
H 0.7 2.9 -0.9
H 0.1 2.6 -2.6
H 1.5 1.7 -1.9

Changing bonds at start, saddle and product (Å; atoms numbered as listed): C10–C11 1.51, 1.88, 4.00; O13–H24 0.96, 1.33, 3.04; C10–H24 2.37, 1.34, 1.09


C[C@H]1NN[C@H](O)O1 → CC(NN)OC=O

Start (Å)
C 0.1 2.0 -0.4
C 0.7 0.6 -0.0
N 0.1 0.1 1.2
N -0.9 -0.8 0.9
C -0.4 -1.3 -0.4
O 0.5 -2.4 -0.2
O 0.3 -0.3 -1.1
H 0.4 2.3 -1.4
H 0.4 2.7 0.3
H -1.0 1.9 -0.3
H 1.7 0.7 0.0
H 0.9 -0.4 1.7
H -1.7 -0.3 0.7
H -1.2 -1.7 -1.0
H 0.2 -3.0 0.4

Saddle point (Å), 40.5 kcal/mol above the start
C 0.6 2.0 -0.4
C 0.5 0.5 -0.1
N -0.4 0.2 1.1
N -0.7 -1.1 0.9
C -0.6 -1.4 -0.7
O 0.4 -2.3 -0.6
O -0.2 -0.1 -1.1
H 1.2 2.2 -1.3
H 1.1 2.5 0.5
H -0.4 2.4 -0.5
H 1.5 0.0 -0.0
H 0.2 0.2 1.9
H -1.7 -1.3 1.2
H -1.5 -1.7 -1.2
H 0.1 -2.0 0.7

Product (Å), 0.1 kcal/mol from the start
C 0.7 1.7 -0.4
C 0.3 0.3 -0.1
N -0.5 0.3 1.2
N -0.8 -1.0 1.6
C -0.3 -1.4 -1.6
O 0.6 -2.1 -1.4
O -0.6 -0.2 -1.1
H 1.3 1.7 -1.3
H 1.4 2.1 0.4
H -0.2 2.3 -0.5
H 1.1 -0.4 -0.0
H -0.0 0.8 1.9
H -1.7 -1.0 2.1
H -1.1 -1.6 -2.4
H -0.1 -1.4 2.2

Changing bonds at start, saddle and product (Å; atoms numbered as listed): N4–C5 1.45, 1.57, 3.27; O6–H15 0.96, 1.36, 3.73; N4–H15 2.40, 1.21, 1.01


O=CCC(O)CF → C=CO.O=CCF

Start (Å)
C -0.4 -0.4 -0.2
C 0.8 0.5 0.2
O -1.0 -1.0 0.9
C -1.4 0.4 -0.9
F -0.9 1.0 -2.1
C 1.9 -0.2 0.9
O 1.8 -1.4 1.2
H 0.0 -1.2 -0.9
H 0.4 1.3 0.9
H 1.2 1.0 -0.6
H -0.3 -1.6 1.3
H -1.8 1.2 -0.3
H -2.2 -0.3 -1.3
H 2.8 0.3 1.2

Saddle point (Å), 40.9 kcal/mol above the start
C -0.4 -0.6 -0.3
C 0.9 0.7 0.3
O -0.8 -1.3 0.7
C -1.5 0.4 -0.9
F -0.9 1.1 -1.9
C 1.7 -0.2 0.8
O 1.3 -1.0 1.8
H 0.2 -1.1 -1.1
H 0.1 1.2 1.0
H 1.3 1.4 -0.5
H 0.3 -1.2 1.5
H -1.9 1.0 -0.1
H -2.3 -0.2 -1.3
H 2.7 -0.4 0.4

Product (Å), 21.8 kcal/mol from the start
C -1.0 -0.6 -0.6
C 1.6 1.2 1.3
O -1.1 -0.7 0.6
C -2.1 -0.2 -1.5
F -1.7 -0.2 -2.8
C 2.2 0.0 1.0
O 1.6 -1.2 1.1
H 0.0 -0.7 -1.0
H 0.6 1.3 1.5
H 2.2 2.1 1.2
H 0.7 -1.1 1.3
H -2.5 0.8 -1.3
H -2.9 -0.9 -1.4
H 3.3 -0.1 0.8

Changing bonds at start, saddle and product (Å; atoms numbered as listed): C1–C2 1.52, 2.00, 3.65; O3–H11 0.96, 1.39, 1.95; O7–H11 2.15, 1.08, 0.97